Computed reactions and barriers (gas phase, no zero-point energy; reactants and products apart; closed-shell steps only; machine-learned potential)

CC([NH:3]C(C)[c:2]1cccc[cH:1]1)=[O:4]>>CC1=[N:3][C@@H](C)[C@:2]2(C=CC=C[CH2:1]2)[O:4]1
broken N3-H5; formed C1-H5, C2-O4
activation energy 80.9 ± 0.8 kcal/mol   reaction energy 32.7 ± 0.9 kcal/mol

CC(c1ccccc1)[NH:1][C:2](=O)[CH3:3]>>CC(c1ccccc1)[N:1]=[C:2]=O.[CH4:3]
broken N1-H4, C2-C3; formed C3-H4
activation energy 86.0 ± 0.8 kcal/mol   reaction energy 15.6 ± 0.8 kcal/mol

CC(=O)[NH:3][CH:2](C)[c:1]1ccccc1>>CC(=O)/[N:3]=[CH:2]/C.c1cc[cH:1]cc1
broken C1-C2, N3-H4; formed C1-H4
activation energy 96.2 ± 0.9 kcal/mol   reaction energy 28.8 ± 0.8 kcal/mol

CC(=O)[NH:2][CH:1](c1ccccc1)[CH3:3]>>CC(=O)/[N:2]=[CH:1]/c1ccccc1.[CH4:3]
broken C1-C3, N2-H4; formed C3-H4
activation energy 98.6 ± 0.8 kcal/mol   reaction energy 23.0 ± 0.8 kcal/mol

C(/C=[CH:1]\C1CO1)#[N:2].C[NH:3]C>>C[N:3](C)[C@H:1](C=C=[NH:2])[C@H]1CO1
broken N3-H4; formed C1-N3, N2-H4
activation energy 37.7 ± 0.7 kcal/mol   reaction energy 7.4 ± 0.7 kcal/mol

C[NH:3]C.N#C/[CH:2]=[CH:1]\C1CO1>>C[N:3](C)[C@H:2](C#N)[CH2:1][C@H]1CO1
broken N3-H4; formed C1-H4, C2-N3
activation energy 43.5 ± 0.7 kcal/mol   reaction energy -17.8 ± 0.7 kcal/mol

OC/[CH:1]=C\C#[N:2].[BrH:3]>>OC[CH:1](C=C=[NH:2])[Br:3]
broken Br3-H4; formed C1-Br3, N2-H4
activation energy 35.8 ± 0.5 kcal/mol   reaction energy 4.0 ± 0.5 kcal/mol

N#C/[CH:2]=[CH:1]\CO.[BrH:3]>>N#C[CH2:2][CH:1](CO)[Br:3]
broken Br3-H4; formed C1-Br3, C2-H4
activation energy 37.4 ± 0.5 kcal/mol   reaction energy -21.7 ± 0.5 kcal/mol

N#C/[CH:2]=[CH:1]\CO.[BrH:3]>>N#C[CH:2]([CH2:1]CO)[Br:3]
broken Br3-H4; formed C1-H4, C2-Br3
activation energy 44.2 ± 2.1 kcal/mol   reaction energy -16.9 ± 0.5 kcal/mol